Calculated reactions, lowest barriers found (electronic energies, gas phase; products apart; ±0.6 kcal/mol)

From C=C(C)OC(C)(O)CN

| product | barrier (kcal/mol) | reaction energy (kcal/mol) | kind |
|---|---|---|---|
| CC(=O)CN.CC(C)=O | 27.6 | -4.9 | loss of acetone |
| C=C(C)O.CC(=O)CN | 41.9 | 6.1 |  |
| CC1(O)CNC(C)(C)O1 | 55.9 | -21.4 |  |
| C[C@@H]1CO[C@](C)(CN)O1 | 78.6 | -7.9 |  |
| C[C@@H]1CNC[C@](C)(O)O1 | 83.8 | -12.3 |  |